Calculated reactions, lowest barriers found (electronic energies, gas phase; relative to separate molecules; products apart, ions in contact; closed-shell steps only; from a machine-learned potential, ±0.5 kcal/mol)

C=C1NN1CC.NC1=NCC1Cl
→ CCN1N[C@]1(C)[C@@]1(N)N=C[C@@H]1Cl: reaction energy -27 kcal/mol, barrier 42 kcal/mol  (addition)
→ CCN1N[C@H]1C[C@@]1(N)N=C[C@@H]1Cl: reaction energy -26 kcal/mol, barrier 46 kcal/mol  (addition)
→ CCN1N[C@]1(C)[C@@]1(N)N=C[C@H]1Cl: reaction energy -25 kcal/mol, barrier 49 kcal/mol  (addition)

C1COSO1.C=C=CCCC
→ C=C1OCCOSC1CCC: reaction energy -45 kcal/mol, barrier 39 kcal/mol

CCNCCBr
→ CC[NH+]1CC1.[Br-]: reaction energy 15 kcal/mol, barrier 55 kcal/mol  (loss of bromide)
→ Br.C=CNCC: reaction energy 16 kcal/mol, barrier 61 kcal/mol  (loss of hydrogen bromide)
→ CC[NH2+]C[CH-]Br: reaction energy 59 kcal/mol, barrier 65 kcal/mol  ([1,3] hydrogen shift)
→ C=C.NCCBr: reaction energy 21 kcal/mol, barrier 73 kcal/mol  (loss of ethylene)
→ Br.C1CCNC1: reaction energy 7 kcal/mol, barrier 78 kcal/mol  (loss of hydrogen bromide)